Calculated reactions, lowest barriers found (electronic energies, gas phase; relative to the pair in contact; products in contact; from a machine-learned potential, ±3 kJ/mol)

COC(=O)OCC(C)C.[C-]#N

| product | reaction energy (kJ/mol) | barrier (kJ/mol) | kind |
|---|---|---|---|
| COC([O-])(C#N)OCC(C)C | 26 | 43 | addition |
| CC#N.CC(C)COC(=O)[O-] | -142 | 70 | substitution at carbon |
| CC(C)CC#N.COC(=O)[O-] | -135 | 258 | substitution at carbon |
| CO[C]OCC(C)C.[N-]=C=O | 130 | 327 | substitution at oxygen |

---

COC(=O)OCCC(C)=O.[CH2-]C#N

| product | reaction energy (kJ/mol) | barrier (kJ/mol) | kind |
|---|---|---|---|
| C=C([O-])CCOC(=O)OC.CC#N | -48 | 40 | hydrogen transfer between molecules |
| CC#N.COC(=O)O[CH-]CC(C)=O | 83 | 98 | hydrogen transfer between molecules |
| CC#N.[CH2-]OC(=O)OCCC(C)=O | 89 | 105 | hydrogen transfer between molecules |
| CC(=O)CCOC(=O)[O-].CCC#N | -217 | 184 | substitution at carbon |

---

COC(=O)OCO.[NH4+]

| product | reaction energy (kJ/mol) | barrier (kJ/mol) | kind |
|---|---|---|---|
| C/[O+]=C(\O)OCO.N | 36 | 46 |  |

---

COC(=O)OCCCl.[F-]

| product | reaction energy (kJ/mol) | barrier (kJ/mol) | kind |
|---|---|---|---|
| C=COC(=O)OC.F.[Cl-] | -81 | 30 | loss of chloride |
| COC(=O)[O-].FCCCl | -84 | 55 | substitution at carbon |
| CF.O=C([O-])OCCCl | -72 | 58 | substitution at carbon |
| O=C(CO)OCCCl.[F-] | -33 | 280 |  |

---

COC(=O)OCCF.[Br-]

| product | reaction energy (kJ/mol) | barrier (kJ/mol) | kind |
|---|---|---|---|
| COC(=O)OCCBr.[F-] | 120 | 143 | substitution at carbon |
| C=CF.COC(=O)O.[Br-] | 5 | 228 |  |
| COC(=O)[O-].FCCBr | 39 | 253 | substitution at carbon |
| CBr.O=C([O-])OCCF | 41 | 269 | substitution at carbon |
| O=C(CO)OCCF.[Br-] | 0 | 441 |  |

---

C=[O+]C.COC(=O)OCB(O)O

| product | reaction energy (kJ/mol) | barrier (kJ/mol) | kind |
|---|---|---|---|
| C=O.C[O+](C)C(=O)OCB(O)O | 46 | 225 | substitution at carbon |
| C=O.COC(=O)OCB(O)[OH+]C | -19 | 229 | substitution at carbon |